Calculated start, saddle point and product (electronic energies, gas phase; machine-learned potential, ±0.6 kcal/mol)

COC[n+]1ccccc1 → C=O.C[n+]1ccccc1 (loss of formaldehyde)

Reactant (Å):
C -0.684 2.178 -1.428
C -1.349 1.949 -0.230
C -0.857 0.994 0.637
N 0.249 0.299 0.325
C 0.908 0.503 -0.829
C 0.458 1.443 -1.731
H -1.052 2.921 -2.121
H -2.241 2.492 0.036
H -1.322 0.760 1.582
H 1.778 -0.116 -0.990
H 0.998 1.593 -2.651
C 0.808 -0.730 1.280
O 1.106 -1.884 0.620
C -0.035 -2.703 0.339
H 0.059 -0.848 2.064
H 1.728 -0.316 1.683
H -0.739 -2.185 -0.313
H 0.342 -3.585 -0.165
H -0.527 -2.991 1.269

Transition state (Å), 81 kcal/mol above it:
C 0.605 0.526 -2.629
C 1.619 0.650 -1.686
C 1.350 0.298 -0.372
N 0.148 -0.136 0.016
C -0.830 -0.255 -0.887
C -0.640 0.065 -2.223
H 0.787 0.779 -3.664
H 2.601 1.007 -1.957
H 2.116 0.364 0.391
H -1.781 -0.624 -0.526
H -1.452 -0.056 -2.925
C -1.479 0.953 2.173
O -1.593 -0.254 2.078
C 0.160 -1.396 1.918
H -2.329 1.552 2.507
H -0.540 1.455 1.918
H 0.976 -0.736 2.164
H -0.429 -1.775 2.736
H 0.295 -2.069 1.089

Product (Å), at 2 kcal/mol:
C 0.441 0.109 -2.388
C 1.552 0.146 -1.555
C 1.447 -0.358 -0.274
N 0.290 -0.878 0.166
C -0.798 -0.918 -0.622
C -0.747 -0.434 -1.913
H 0.500 0.499 -3.392
H 2.491 0.561 -1.881
H 2.267 -0.358 0.426
H -1.689 -1.335 -0.183
H -1.633 -0.480 -2.525
C -1.325 2.461 1.791
O -0.907 1.397 1.392
C 0.201 -1.409 1.536
H -2.358 2.573 2.138
H -0.684 3.350 1.821
H 0.964 -0.934 2.141
H -0.776 -1.164 1.934
H 0.353 -2.484 1.508

Bond lengths, start to saddle to product (Å; atoms in order): N4–C12 1.51, 2.91, 4.05; O13–C14 1.43, 2.10, 3.02; N4–C14 3.02, 2.28, 1.47


COCCC(=N)OCCl → COCCC#N.OCCl

Reactant (Å):
C 1.561 -2.179 -0.147
O 0.591 -1.461 -0.827
C 0.904 -0.130 -1.126
N 1.066 0.241 -2.318
C 0.955 0.808 0.040
Cl 1.401 -2.113 1.649
C -0.362 0.845 0.790
O -1.352 1.305 -0.098
C -2.629 1.297 0.496
H 2.564 -1.824 -0.371
H 1.439 -3.222 -0.405
H 0.973 -0.555 -2.947
H 1.193 1.796 -0.348
H 1.743 0.499 0.729
H -0.618 -0.152 1.164
H -0.277 1.517 1.652
H -2.660 1.941 1.380
H -2.920 0.283 0.789
H -3.330 1.671 -0.244

Transition state (Å), 51 kcal/mol above it:
C 1.238 -2.427 -0.218
O 0.521 -1.475 -0.853
C 1.040 0.455 -1.254
N 1.049 0.198 -2.414
C 1.101 1.178 0.011
Cl 0.976 -2.353 1.602
C -0.203 1.044 0.777
O -1.228 1.512 -0.061
C -2.504 1.177 0.445
H 2.321 -2.321 -0.313
H 0.925 -3.435 -0.486
H 0.792 -0.911 -2.165
H 1.297 2.222 -0.242
H 1.931 0.786 0.597
H -0.357 -0.003 1.040
H -0.139 1.640 1.694
H -2.688 1.667 1.405
H -2.594 0.095 0.574
H -3.236 1.518 -0.279

Product (Å), at -7 kcal/mol:
C 0.941 -2.964 -0.950
O -0.036 -2.338 -1.668
C 1.335 0.792 -0.947
N 1.392 0.166 -1.916
C 1.236 1.541 0.304
Cl 1.070 -2.340 0.768
C -0.083 1.257 1.003
O -1.113 1.745 0.183
C -2.384 1.374 0.676
H 1.939 -2.826 -1.357
H 0.688 -4.010 -0.840
H 0.306 -1.480 -1.955
H 1.321 2.604 0.083
H 2.068 1.250 0.944
H -0.194 0.182 1.168
H -0.088 1.762 1.975
H -2.545 1.776 1.681
H -2.486 0.286 0.707
H -3.126 1.788 0.001

Bond lengths, start to saddle to product (Å; atoms in order): O2–C3 1.40, 2.04, 3.49; N4–H12 1.02, 1.17, 1.97; O2–H12 2.34, 1.45, 0.97


NCC(O)C=C=COF → C#CC=O.F.NCC=O

Reactant (Å):
N -0.489 2.484 0.891
C 0.490 1.745 0.099
C 0.690 0.350 0.689
O 1.772 -0.313 0.078
C -0.598 -0.426 0.622
C -0.698 -1.582 0.025
C -0.846 -2.735 -0.586
O -1.301 -2.725 -1.875
F -0.216 -3.372 -2.658
H -0.057 2.855 1.727
H -0.846 3.274 0.374
H 1.472 2.220 0.039
H 0.109 1.640 -0.918
H 0.967 0.462 1.742
H 1.469 -0.687 -0.756
H -1.471 0.054 1.051
H -0.706 -3.704 -0.128

Transition state (Å), 7 kcal/mol above it:
N -0.804 2.294 0.831
C 0.203 1.641 0.002
C 0.601 0.293 0.610
O 1.645 -0.306 -0.032
C -0.738 -0.527 0.705
C -0.864 -1.682 0.182
C -0.680 -2.779 -0.667
O -0.805 -2.593 -1.890
F 0.705 -1.350 -2.143
H -0.374 2.807 1.589
H -1.349 2.952 0.296
H 1.128 2.211 -0.105
H -0.197 1.464 -0.996
H 0.883 0.426 1.660
H 1.353 -0.661 -0.919
H -1.521 0.043 1.196
H -0.316 -3.723 -0.260

Product (Å), at -68 kcal/mol:
N -0.453 2.127 1.030
C 0.627 1.452 0.321
C 1.339 0.517 1.260
O 1.989 -0.442 0.902
C -1.847 -0.792 0.411
C -1.676 -1.503 -0.549
C -1.432 -2.358 -1.700
O -2.328 -2.782 -2.394
F 1.558 -1.175 -1.556
H -0.101 2.905 1.573
H -1.113 2.511 0.370
H 1.384 2.119 -0.108
H 0.223 0.859 -0.497
H 1.250 0.747 2.334
H 1.811 -0.949 -0.680
H -1.985 -0.140 1.242
H -0.378 -2.581 -1.897

Bond lengths, start to saddle to product (Å; atoms in order): C3–C5 1.51, 1.57, 3.55; O4–H15 0.96, 1.00, 1.67; O8–F9 1.49, 1.97, 4.29; F9–H15 3.70, 1.55, 0.94